Computed reactions, easiest found (electronic energies, gas phase; relative to separate molecules; products apart, ions in contact; closed-shell steps only)

From C[C@H]1/C(=N/C=O)[C@@]1(C)Cl

| product | barrier (kJ/mol) | reaction energy (kJ/mol) |
|---|---|---|
| C[C@]1(Cl)[C@H]2C[C@]21/N=C\O | 206 ± 3 | +33 ± 3 |
| CC1=C(N=C=O)C1C.Cl | 274 ± 3 | +44 ± 3 |

From C/C=N/S.O=NC=C1CC1

| product | barrier (kJ/mol) | reaction energy (kJ/mol) |
|---|---|---|
| C[C@H](N=S)[C@H](N=O)C1CC1 | 102 ± 9 | -65 ± 9 |
| CCN(S)C(N=O)C1=CC1 | 205 ± 3 | +33 ± 3 |

From CN([SiH3])C(=S)C(=O)O

| product | barrier (kJ/mol) | reaction energy (kJ/mol) |
|---|---|---|
| CN1[SiH2]OC(=O)C1=S.[H][H] | 183 ± 2 | -36 ± 2 |
| CN1[SiH2]OC(O)C1=S | 207 ± 2 | -106 ± 2 |
| C[N+](=[SiH2])/C(S)=C(\[O-])O | 269 ± 2 | +180 ± 9 |
| CS/C(=N/[SiH3])C(=O)O | 275 ± 2 | +21 ± 2 |
| CN1[SiH2]OC(O)=C1S | 324 ± 2 | -15 ± 2 |

From N=C(N)N1CC1O

| product | barrier (kJ/mol) | reaction energy (kJ/mol) |
|---|---|---|
| NC(N)=NCC=O | 106 ± 2 | -88 ± 2 |
| N=C(N)NCC=O | 178 ± 2 | -91 ± 2 |
| C=C(O)N=C(N)N | 265 ± 9 | -101 ± 2 |

From CCC(CF)/C(Cl)=C/COC

| product | barrier (kJ/mol) | reaction energy (kJ/mol) |
|---|---|---|
| C=C[C@H](Cl)[C@H](CC)CF.C=O | 219 ± 3 | +47 ± 3 |
| C=C(CC)/C(Cl)=C/COC.F | 267 ± 3 | +42 ± 3 |
| CCC(CF)C1=CC[O+]1C.[Cl-] | 313 ± 3 | +266 ± 3 |
| C.CCC(CF)/C(Cl)=C/C=O | 385 ± 9 | -6 ± 3 |

From C1O[C@H]2CN[C@@H]12

| product | barrier (kJ/mol) | reaction energy (kJ/mol) |
|---|---|---|
| C1=CNC1.C=O | 269 ± 9 | +54 ± 2 |
| C1O[C@@H]2C[C@H]1N2 | 336 ± 2 | -67 ± 2 |
| C1=NC[CH-][OH+]C1 | 401 ± 2 | +226 ± 2 |

From CC(C)/C=C(\F)C#CBr

| product | barrier (kJ/mol) | reaction energy (kJ/mol) |
|---|---|---|
| CC(C)=CC(F)=C=CBr | 305 ± 3 | -26 ± 3 |
| C[C@H]1C[C@H]1C(F)=C=CBr | 327 ± 3 | +10 ± 3 |
| CC(C)C1=C(F)C/1=C\Br | 465 ± 3 | +77 ± 3 |
| CCC/C=C(\F)C#CBr | 559 ± 3 | +4 ± 3 |

From CCOC(C)(C)C(O)CCl

| product | barrier (kJ/mol) | reaction energy (kJ/mol) |
|---|---|---|
| CCOC(C)(C)CC=O.Cl | 253 ± 3 | +37 ± 3 |
| C=C(O)C(C)(C)OCC.Cl | 263 ± 3 | +60 ± 3 |
| C[C@H](Cl)OC(C)(C)[C@H](C)O | 267 ± 3 | -19 ± 3 |
| C=C.CC(C)(O)C(O)CCl | 291 ± 3 | +61 ± 3 |
| CCOC(C)(C)C=O.CCl | 383 ± 3 | +65 ± 3 |

From C=C(CO)C(N=C=O)PC

| product | barrier (kJ/mol) | reaction energy (kJ/mol) |
|---|---|---|
| CP/C=C(/CO)COC#N | 178 ± 3 | +96 ± 3 |
| CPC1(CO)C=NC(=O)C1 | 206 ± 3 | -37 ± 3 |
| C=C1COC(=O)NC1PC | 249 ± 3 | -64 ± 3 |
| CP[C@H](N=C=O)[C@@]1(C)CO1 | 282 ± 3 | +26 ± 3 |
| C#CCO.CP/C=N\C=O | 364 ± 3 | +237 ± 3 |
| C=CC(N=C=O)PC.C=O | 390 ± 3 | +90 ± 3 |

From CN[C@H]1[C@H](C)[C@]1(C)N

| product | barrier (kJ/mol) | reaction energy (kJ/mol) |
|---|---|---|
| C=CC(C)(N)CNC | 255 ± 3 | -18 ± 2 |
| CNCC(C)C(C)=N | 356 ± 2 | -53 ± 2 |

From C/C=C/C1(CC)CC[SiH2]O1

| product | barrier (kJ/mol) | reaction energy (kJ/mol) |
|---|---|---|
| C=C.CC/C=C1\CC[SiH2]O1 | 261 ± 3 | +116 ± 3 |
| C=C.CC/C=C1/CC[SiH2]O1 | 261 ± 3 | +110 ± 3 |
| C=C[SiH2]O/C(=C\CC)CC | 267 ± 3 | +72 ± 3 |
| CCC1(C2CC2)CC[SiH2]O1 | 330 ± 9 | +32 ± 3 |

From NCCC(N)(C=S)ON

| product | barrier (kJ/mol) | reaction energy (kJ/mol) |
|---|---|---|
| N=O.NCC/C(N)=C/S | 121 ± 3 | +90 ± 3 |
| [NH-]OC(N)(C=[SH+])CCN | 207 ± 9 | +188 ± 9 |
| NCC[C@]1(ON)N[C@@H]1S | 210 ± 3 | +58 ± 3 |
| NOC1(N)CCNSC1 | 233 ± 3 | -35 ± 3 |
| NC[C@H]1[C@H]([S-])[C@]1([NH3+])ON | 270 ± 3 | +151 ± 3 |